Computed activation energies (gas phase, no zero-point energy; machine-learned potential)

N[C@@H]1CC[C@H:1]([OH:2])[S:3]1 → NC(CC[CH:1]=[O:2])[SH:3] (rearrangement): broken C1–S3, O2–H4; formed S3–H4; Ea = 47.9 ± 0.5 kcal/mol

N[C@@H:1]1CC[C@H:2]([OH:3])[S:4]1 → N[CH:1](CC[CH:2]=[S:4])[OH:3] (rearrangement): broken C1–S4, C2–O3; formed C1–O3; Ea = 48.0 ± 0.5 kcal/mol

N[C@@H]1C[CH2:1][C@H:2](O)[S:3]1 → NC(C/[CH:1]=[CH:2]/O)[SH:3] (rearrangement): broken C1–H4, C2–S3; formed S3–H4; Ea = 68.5 ± 0.5 kcal/mol

N[C@@H]1C[CH2:1][C@H:2]([OH:3])S1 → NC1C[CH:1]=[CH:2]S1.[OH2:3] (loss of water): broken C1–H4, C2–O3; formed O3–H4; Ea = 71.4 ± 0.5 kcal/mol

N[C@@H]1C[CH2:1][C@H:2](O)[S:3]1 → NC(C/[CH:1]=[CH:2]\O)[SH:3] (rearrangement): broken C1–H4, C2–S3; formed S3–H4; Ea = 73.9 ± 0.5 kcal/mol

FC12C[SiH2]C(=C1[CH3:1])[CH2:2][NH:3]SC2 → FC1(CS[NH2:3])C[SiH2]C(=[CH2:2])C1=[CH2:1] (rearrangement): broken C1–H4, C2–N3; formed N3–H4; Ea = 40.9 ± 0.8 kcal/mol

CC1=[C:1]2[SiH2]CC1(F)CS[NH:3][CH2:2]2 → CC1=[CH:1][SiH2]CC1(F)CS[N:3]=[CH2:2] (rearrangement): broken C1–C2, N3–H4; formed C1–H4; Ea = 80.2 ± 2.2 kcal/mol